Lowest calculated barriers found (gas phase, no zero-point energy; products apart; ±0.6 kcal/mol)

**COC(C)C(N)=C(O)O**

| product | reaction energy (kcal/mol) | barrier (kcal/mol) | kind |
|---|---|---|---|
| C/C=C(\N)C(=O)O.CO | -8.8 | 24.3 | loss of methanol |
| COC(C)C(N)=C=O.O | 22.7 | 51.1 | loss of water |
| C.CO/C=C(\N)C(=O)O | -5.1 | 58.8 | loss of methane |
| CO/C(C)=C(/[NH3+])[C-](O)O | 72.3 | 75.5 | [1,3] hydrogen shift |